Computed reactions, easiest found (gas phase, electronic energies; ±0.6 kcal/mol)

Start: C=C(O)C(=C)C#CF

| product | barrier (kcal/mol) | reaction energy (kcal/mol) | kind |
|---|---|---|---|
| OC1=C(C#CF)CC1 | 43.5 | 4.9 | ring closure (ring of 4) |